Calculated reactions (gas phase, no zero-point energy; reactants and products apart; closed-shell steps only; from a machine-learned potential)

CC[C@@H]1[C@@:2](C)(N=[CH2:1])[C@@:3]1(F)[SH:4]>>CCC(/[C:2](C)=N\[CH3:1])[C:3](F)=[S:4]
broken C2-C3, S4-H5; formed C1-H5
activation energy 27 ± 1 kcal/mol, reaction energy -18 ± 1 kcal/mol

C=N[C@]1(C)[C@@H](CC)[C@:1]1([F:2])[SH:3]>>C=N[C@]1(C)[C@@H](CC)[C:1]1=[S:3].[FH:2]
broken C1-F2, S3-H4; formed F2-H4
activation energy 51 ± 1 kcal/mol, reaction energy 17 ± 1 kcal/mol

C[C@:2]1(N=[CH2:1])[C@@](F)(S)[C@@H:3]1[CH2:4]C>>C/[C:2](=N\[CH3:1])C(F)(S)/[CH:3]=[CH:4]\C
broken C2-C3, C4-H5; formed C1-H5
activation energy 59 ± 1 kcal/mol, reaction energy -10 ± 1 kcal/mol

C=N[C@]1(C)[C@@H:1](CC)[C@:2]1(F)[SH:3]>>C=NC(C)([CH2:1]CC)[C:2](F)=[S:3]
broken C1-C2, S3-H4; formed C1-H4
activation energy 60 ± 1 kcal/mol, reaction energy -15 ± 1 kcal/mol

---

CCC(=O)[C:1]1(O)[CH2:2][O:3][NH:4]1>>CCC(=O)[C:1](O)=[NH:4].[CH2:2]=[O:3]
broken C1-C2, O3-N4
activation energy 42 ± 2 kcal/mol, reaction energy -36 ± 1 kcal/mol

CC[C:1](C1([OH:3])CON1)=[O:2]>>CC[C@:1]1([OH:2])[C@@]2(CON2)[O:3]1
broken O3-H4; formed C1-O3, O2-H4
activation energy 52 ± 1 kcal/mol, reaction energy 23 ± 1 kcal/mol

CCC(=O)[C:1]1([OH:2])NO[CH2:3]1>>CCC(=O)[C:1]1=[CH:3]ON1.[OH2:2]
broken C1-O2, C3-H4; formed O2-H4
activation energy 69 ± 1 kcal/mol, reaction energy 18 ± 1 kcal/mol

C[CH2:1]C(C1(O)CON1)=[O:2]>>C/[CH:1]=C(\C1(O)CON1)[OH:2]
broken C1-H3; formed O2-H3
activation energy 78 ± 1 kcal/mol, reaction energy 16 ± 1 kcal/mol

---

C(=[CH2:1])[OH:2].OO[CH:4]=[O:3]>>OO[CH:4]([CH2:1]C=[O:2])[OH:3]
broken O2-H5; formed C1-C4, H5-O3
activation energy 22 ± 1 kcal/mol, reaction energy -14 ± 1 kcal/mol

C=C[OH:1].O=[CH:2][O:3]O>>C=C[O:1][CH:2]=O.O[OH:3]
broken O1-H4, C2-O3; formed O1-C2, H4-O3
activation energy 46 ± 1 kcal/mol, reaction energy 7 ± 1 kcal/mol

O=[CH:2][O:3]O.OC=[CH2:1]>>O=[CH:2]/[CH:1]=C\O.O[OH:3]
broken C1-H4, C2-O3; formed C1-C2, H4-O3
activation energy 66 ± 1 kcal/mol, reaction energy 10 ± 1 kcal/mol

---

C=CC/[CH:1]=C/[OH:2].c1n[cH:4][cH:3][nH]1>>C=CC[C@H:1](C=[O:2])[C@H:4]1N=CN[CH2:3]1
broken O2-H5; formed C1-C4, H5-C3
activation energy 36 ± 1 kcal/mol, reaction energy -12 ± 1 kcal/mol

---

C/C(N)=C1\[O:1][CH:2]1F>>CC(=[NH2+])/C([O-:1])=[CH:2]\F
broken O1-C2
activation energy 25 ± 2 kcal/mol, reaction energy -10 ± 1 kcal/mol

C/C(N)=C1\[O:1][CH:2]1F>>CC(=[NH2+])/C([O-:1])=[CH:2]/F
broken O1-C2
activation energy 32 ± 2 kcal/mol, reaction energy -12 ± 1 kcal/mol

C/C(N)=[C:1]1\[O:2][CH:3]1[F:4]>>C/C(N)=[C:1](\[CH:3]=[O:2])[F:4]
broken C1-O2, C3-F4; formed C1-F4
activation energy 51 ± 1 kcal/mol, reaction energy -35 ± 1 kcal/mol

N/C([CH3:1])=[C:2]1/[O:3][CH:4]1[F:5]>>NC1=[C:2]([CH:4]=[O:3])[CH2:1]1.[FH:5]
broken C1-H6, C2-O3, C4-F5; formed C1-C2, F5-H6
activation energy 66 ± 1 kcal/mol, reaction energy 10 ± 1 kcal/mol

---

CC1[C@H]2[C@H:2]1[C:3]2=O.ClC1([NH2:1])OCO1>>C[C@H]1[C@H]([C:3](=O)[NH:1]C2(Cl)OCO2)[CH2:2]1
broken N1-H4, C2-C3; formed N1-C3, H4-C2
activation energy 37 ± 1 kcal/mol, reaction energy -49 ± 1 kcal/mol